Loss of hydrogen cyanide, calculated reaction energy and barrier (gas phase, electronic energies; products apart; closed-shell steps only; ±0.6 kcal/mol)

reaction energy, barrier in kcal/mol
- COCCCC=N → C#N.CCCOC: 7.9, 100.7
- CN1COCC1=C=N → C#N.CN1[C]COC1: 19.3, 60.9
- C=NC(CC)(ON)C(C)=S → C#N.CC/C(ON)=C(/C)S: 6.4, 34.2
- C=C(F)C(=C=O)C=N → C#N.C=C(F)C#CO: 44.7, 55.3
- CC/C(C)=C(/C=N)CN → C#N.CC/C(C)=C\CN: 13.0, 102.5
- C=NCC(=N)C=N → C#N.C=C(N)C=N: 3.2, 49.1
- C=NC(C)=S → C#N.CC=S: 10.8, 81.5